Easiest reactions found, calculated (gas phase, electronic energies; reactants and products apart; closed-shell steps only)

reaction, barrier, reaction energy (kcal/mol)
C=C[C@H]1C[C@]1(C)CS>>C=C(CS)C/C=C\C,40.8 ± 0.6,-5.5 ± 0.6
C=C[C@H]1C[C@]1(C)CS>>C=C[C@H]1C[C@H]1C.C=S,79.9 ± 0.6,29.2 ± 0.6
O=CC(O)(O)S>>O.O=CC(O)=S,34.8 ± 0.4,4.9 ± 0.4
O=CC(O)(O)S>>OC1SC1(O)O,35.4 ± 0.4,7.3 ± 0.4
O=CC(O)(O)S>>O=CC(=O)O.S,37.2 ± 0.4,0.2 ± 0.4
O=CC(O)(O)S>>O.O=CC(=O)S,45.3 ± 0.4,4.3 ± 0.4
C=C(S)[C@@H]1C[C@@](C)(CC)C1>>C=C=S.CCC1(C)CCC1,74.7 ± 0.7,27.1 ± 0.7
C=C(C)P(CS)NC>>C=S.CNP=C(C)C,39.5 ± 0.6,30.1 ± 0.6
C=C(C)P(CS)NC>>C=N.CC(C)=PCS,54.5 ± 0.6,30.7 ± 0.6
C=C(C)P(CS)NC>>CNP1CSCC1C,59.8 ± 2.1,-17.8 ± 0.6
C=C(C)P(CS)NC>>C=C(C)CP(S)NC,70.0 ± 0.6,-14.1 ± 0.6
C=C(C)P(CS)NC>>CN1P(CS)C1(C)C,77.2 ± 0.6,11.2 ± 0.6
NC(CO)(CF)OCl>>C=O.Cl.NC(=O)CF,35.4 ± 2.1,-28.1 ± 0.6
NC(CO)(CF)OCl>>N=C(CO)CF.OCl,35.9 ± 0.6,17.6 ± 0.6
NC(CO)(CF)OCl>>N/C(=C/O)CF.OCl,46.1 ± 0.6,22.7 ± 0.6
NC(CO)(CF)OCl>>F.N=C(CCO)OCl,80.8 ± 0.6,0.6 ± 0.6
CC1CP1NN.O=C=C1CCN1>>C[C@H]1CP1N[NH2+][C@@]1([C-]=O)CCN1,26.6 ± 0.9,16.8 ± 0.9
CC[C@]1(C)/C(=C(/C)Br)[C@H]1Cl>>C=C(Br)/C(CCl)=C(/C)CC,58.0 ± 2.1,-13.7 ± 0.7
CC[C@]1(C)/C(=C(/C)Br)[C@H]1Cl>>C=C(Br)C1=CC1(C)CC.Cl,59.5 ± 0.7,31.5 ± 0.7
CC12OC[SiH2]C1=C2F>>C=O.CC1=C(F)C1=[SiH2],42.0 ± 0.6,44.5 ± 0.6
CC12OC[SiH2]C1=C2F>>C=C1C(F)=C1[SiH2]CO,52.8 ± 0.6,7.6 ± 0.6
CC12OC[SiH2]C1=C2F>>CC1=C([SiH2]C=O)C1F,55.2 ± 0.6,-15.4 ± 0.6
CC12OC[SiH2]C1=C2F>>CC1=C(F)C1[SiH2]C=O,66.7 ± 0.7,3.8 ± 0.6